[1,3] hydrogen shift: 6 computed examples (gas phase, electronic energies; closed-shell steps only; ±0.7 kcal/mol)

(reaction energy, barrier; kcal/mol)
CN[C@@]1(Br)CP(C)[C@H](S)N=N1 → CN[C@@]1(Br)CP(C)[C@H]([S-])[NH+]=N1: +19.0, 31.5
O=C1CNC(Cl)C1=O → O=C1C(O)=CNC1Cl: -3.0, 82.0
N#CCNC(=O)C(N)CO → N#CC/N=C(/O)C(N)CO: +17.4, 51.7
CS(=O)(=O)CNC(=O)CN → CS(=O)(O)=CNC(=O)CN: +46.0, 62.6
CC(N=[N+]=[N-])S(C)(=O)=O → C=S(=O)(O)C(C)N=[N+]=[N-]: +47.5, 65.6
CS[C@@H]1OC[C@@H]1N → CS[C@@H]1O[CH-][C@@H]1[NH3+]: +73.0, 75.0